[1,5] hydrogen shift, calculated reaction energy and barrier (gas phase, no zero-point energy; closed-shell steps only; machine-learned potential)

reaction energy, barrier in kcal/mol
CC[SiH2]/C(C)=C(\O)C=O → C=C([SiH2]CC)/C(O)=C\O: 16.4 ± 0.6, 41.6 ± 0.7
C=C1CC(O)=C1CC → CCC1=C(C)CC1=O: -16.2 ± 0.3, 70.8 ± 0.4
C/N=C1\C(=O)OC1Cl → C=NC1=C(O)OC1Cl: 25.9 ± 0.6, 57.1 ± 0.6
N=C=C1OCN=C1Br → N=Cc1ocnc1Br: -29.1 ± 0.6, 60.8 ± 0.6
C=C1BN2CC2/C1=N/C → C=NC1=C(C)BN2CC12: -6.9 ± 0.6, 28.8 ± 0.6
C/N=N/C1=C(C)C(Cl)C=C1 → C/N=N/C1=CC=C(Cl)C1C: -1.2 ± 0.7, 32.7 ± 0.7
C=C=CC(O)=S → C#C/C=C(/O)S: 14.8 ± 0.4, 44.4 ± 0.4
CCc1n[nH]c(C=S)c1S → CCC1=NN/C(=C/S)C1=S: 10.2 ± 0.7, 10.6 ± 0.7
CC(=O)C1C=C[NH+]=C1C(C)C → CC(=[OH+])C1C=CN=C1C(C)C: 29.2 ± 0.8, 50.0 ± 0.8
CS(=O)C=[N+]=NC(C)(C)C → [CH2+]S(=O)/C=N\NC(C)(C)C: 24.9 ± 0.7, 30.6 ± 0.7